Addition, calculated barrier and reaction energy (gas phase, electronic energies; relative to separate molecules; closed-shell steps only; from a machine-learned potential)

barrier, reaction energy in kcal/mol
CC1=NCC=N1.N=NC(O)=S → CC1=NC(/[NH+]=N\C(=O)[S-])CN1: 7.4 ± 0.8, -12.6 ± 0.8
C=CC(Cl)N=C.N#COC(=O)F → C=N/C(Cl)=C/COC(F)OC#N: 47.9 ± 0.8, -3.1 ± 0.8
CN1ONC1=S.N=C(O)C(=O)S → CN1ONC1(S)NC(=O)C(=O)S: 11.9 ± 0.8, -12.4 ± 0.8
C=NC(=S)SN.CC(=N)[SiH3] → C/C([SiH3])=[NH+]/C/N=C(\[S-])SN: 8.8 ± 0.7, -9.9 ± 0.7
C/C(N)=C/C=O.CC1CP1NN → C[C@H](N)/C=C\O[C@@]1(C)CP1NN: 75.8 ± 0.9, 11.3 ± 0.8
C=C(CC)PC.C=CP(F)C=O → C=C(CC)P(C)C(C)P(F)C=O: 41.1 ± 0.9, -30.0 ± 0.8
C=C1NC1CO.C=C=NCCl → OCC1N=C1CC/C=N/CCl: 43.5 ± 0.8, -36.1 ± 0.8
CN1NC1C=N.S=C=C=NN1NS1 → CN1C(C=N)[NH+]1C([S-])=C=NN1NS1: 9.7 ± 2.2, -3.5 ± 2.2
Fc1c(Cl)nnp1S.S=C1CSC1S → FC1=C(Cl)NN(SC2=CSC2S)P1S: 22.1 ± 1.0, -13.2 ± 1.0
CNCNC=O.CPC=C=O → CPCC(=O)N(C)CNC=O: 35.4 ± 0.8, -37.1 ± 0.8
C=C(CC)PC.C=CP(F)C=O → C=CP(F)COC/C(=C\C)PC: 36.9 ± 0.9, -7.4 ± 0.8
C=NC(=S)SN.CC(=N)[SiH3] → CC(=N)[SiH2]C/N=C(\S)SN: 27.1 ± 0.8, -26.8 ± 0.7
CCC(N)(O)O.N/C(F)=C(/N)S → CCC(O)(O)N[C@](N)(S)[C@@H](N)F: 53.5 ± 0.8, -21.4 ± 0.8
C/C(C=S)=C\N.O=C(F)C1NO1 → C=C(C=S)[C@H](N)[C@@](O)(F)[C@@H]1NO1: 45.9 ± 0.9, 0.9 ± 0.8
CNCNC=O.CPC=C=O → CNCNC(O)C(=O)/C=P\C: 46.2 ± 0.8, 0.9 ± 0.8